Loss of ethylene, calculated barrier and reaction energy (gas phase, no zero-point energy; products apart; closed-shell steps only; ±3 kJ/mol)

barrier, reaction energy in kJ/mol
BOC(C#N)CC | BOC=C=N.C=C | 314 | +246
CCC/N=C\[SiH2]CCC | C=C.C=NC[SiH2]CCC | 234 | +103
CCP(C)/C=C(\C)CO | C/P=C/C(C)CO.C=C | 233 | +137
CCN(C=O)COC(F)(F)F | C=C.O/C=N/COC(F)(F)F | 270 | +143
CC#CS/C=N\CC | C=C.CC#CSC=N | 305 | +98
CCN=C=C(C)CF | C=C.CC(C#N)CF | 167 | -11
CCP1C(=S)[C@@]2(F)C[C@@H]12 | C=C.F[C@]12C[C@H]1P=C2S | 222 | +154